Calculated reactions, lowest barriers found (gas phase, electronic energies; reactants and products apart)

O[C@@]12N[C@@H]1CCCCO2
* NC1CCCCOC1=O, activation energy 157 ± 3 kJ/mol, reaction energy -115 ± 3 kJ/mol
* O=C1NC1CCCCO, activation energy 222 ± 3 kJ/mol, reaction energy 51 ± 3 kJ/mol
* N=C1CCCCOC1O, activation energy 259 ± 9 kJ/mol, reaction energy -64 ± 3 kJ/mol
* C1CCC2N=C2OC1.O, activation energy 267 ± 3 kJ/mol, reaction energy 105 ± 3 kJ/mol  (loss of water)
* O=C1NCCCCCO1, activation energy 268 ± 3 kJ/mol, reaction energy -144 ± 3 kJ/mol
* OCCCCC1N=C1O, activation energy 274 ± 3 kJ/mol, reaction energy 86 ± 3 kJ/mol
* O=C(O)NC1CCCC1, activation energy 360 ± 3 kJ/mol, reaction energy -211 ± 3 kJ/mol

FCCCF.NC1CN=CN1
* C=CCF.N[C@@H]1CN[C@H](F)N1, activation energy 180 ± 3 kJ/mol, reaction energy 30 ± 3 kJ/mol
* N[C@@H]1CN[C@@H]([C@@H](F)CCF)N1, activation energy 285 ± 3 kJ/mol, reaction energy -40 ± 3 kJ/mol  (addition)

CC1COC1=C=C(N)O
* CC1CO/C1=C/C(N)=O, activation energy 112 ± 3 kJ/mol, reaction energy -176 ± 3 kJ/mol  ([1,3] hydrogen shift)
* CC1COC1=C=C=O.N, activation energy 172 ± 3 kJ/mol, reaction energy 12 ± 3 kJ/mol  (loss of ammonia)
* CC1CO/C1=C\C(=N)O, activation energy 183 ± 3 kJ/mol, reaction energy -111 ± 3 kJ/mol  ([1,3] hydrogen shift)
* CCCOC#CC(N)=O, activation energy 193 ± 3 kJ/mol, reaction energy -54 ± 3 kJ/mol
* CCCOC#CC(=N)O, activation energy 232 ± 3 kJ/mol, reaction energy -7 ± 3 kJ/mol